Calculated reactions, lowest barriers found (electronic energies, gas phase; products apart)

O=C(COC(F)(F)F)OC(=O)CC1CO1
* O=C(O)COC(F)(F)F.O=C=CC1CO1, barrier 41 ± 1 kcal/mol   ΔE = 25 ± 1 kcal/mol
* O=C(/C=C\CO)OC(=O)COC(F)(F)F, barrier 55 ± 1 kcal/mol   ΔE = -11 ± 1 kcal/mol
* O=C(/C=C/CO)OC(=O)COC(F)(F)F, barrier 55 ± 1 kcal/mol   ΔE = -12 ± 1 kcal/mol
* C=CCOC(=O)OC(=O)COC(F)(F)F, barrier 57 ± 1 kcal/mol   ΔE = -14 ± 1 kcal/mol
* CC(=O)CC(=O)OC(=O)COC(F)(F)F, barrier 63 ± 2 kcal/mol   ΔE = -27 ± 1 kcal/mol
* O=CCCC(=O)OC(=O)COC(F)(F)F, barrier 65 ± 2 kcal/mol   ΔE = -23 ± 1 kcal/mol
* O=C(COC(F)(F)F)OCC1CO1.[C-]#[O+], barrier 90 ± 1 kcal/mol   ΔE = 12 ± 1 kcal/mol